Easiest reactions found, calculated (gas phase, no zero-point energy; products apart; machine-learned potential)

Reactant: NC1=CCCC=C1
Product: NC1=CC=CCC1
Barrier: 183 ± 2 kJ/mol
Reaction energy: -9 ± 2 kJ/mol

Reactant: NC1=CCCC=C1
Product: N=C1C=CCCC1
Barrier: 267 ± 2 kJ/mol
Reaction energy: -21 ± 2 kJ/mol

Reactant: NC1=CCCC=C1
Product: NC1=CC[C@H]2C[C@@H]12
Barrier: 281 ± 2 kJ/mol
Reaction energy: 46 ± 2 kJ/mol

Reactant: NC1=CCCC=C1
Product: N[C@H]1[C@@H]2C=CC[C@H]12
Barrier: 322 ± 2 kJ/mol
Reaction energy: 67 ± 2 kJ/mol

Reactant: NC1=CCCC=C1
Product: N[C@]12C=CC[C@H]1C2
Barrier: 327 ± 2 kJ/mol
Reaction energy: 63 ± 2 kJ/mol

Reactant: NC1=CCCC=C1
Product: N=C1[C@@H]2CCC[C@H]12
Barrier: 452 ± 2 kJ/mol
Reaction energy: 94 ± 2 kJ/mol

Reactant: C[C@](N)(F)[C@@H]1CS1
Product: CC(=N)C1CS1.F
Barrier: 191 ± 2 kJ/mol
Reaction energy: 69 ± 2 kJ/mol

Reactant: C[C@](N)(F)[C@@H]1CS1
Product: CC(N)(F)/C=C/S
Barrier: 266 ± 9 kJ/mol
Reaction energy: 18 ± 2 kJ/mol

Reactant: O=C1COC(=C=CNO)N1
Product: O=C1CO/C(=C\C=N\O)N1
Barrier: 156 ± 3 kJ/mol
Reaction energy: -145 ± 3 kJ/mol

Reactant: O=C1COC(=C=CNO)N1
Product: O=C1COC(/C=C/NO)=N1
Barrier: 181 ± 3 kJ/mol
Reaction energy: -124 ± 3 kJ/mol

Reactant: O=C1COC(=C=CNO)N1
Product: ONC=C=C1N=C(O)CO1
Barrier: 229 ± 3 kJ/mol
Reaction energy: 44 ± 3 kJ/mol

Reactant: O=C1COC(=C=CNO)N1
Product: N=C=C=C1NC(=O)CO1.O
Barrier: 295 ± 3 kJ/mol
Reaction energy: -121 ± 3 kJ/mol